Dissociation, calculated barrier and reaction energy (gas phase, electronic energies; products in contact; closed-shell steps only; machine-learned potential)

barrier, reaction energy in kcal/mol
C#CC(=S)CCC(Br)NC | C#CC(=S)CC/C=[NH+]\C.[Br-] | 19 ± 1 | 11 ± 1
C=C(CCC)C(Br)NC | C=C(/C=[NH+]/C)CCC.[Br-] | 17 ± 1 | 6 ± 1
OCSCN(O)CO | C=[S+]CO.OC[N-]O | 76 ± 2 | 71 ± 2
CC(N)S/C(O)=N\O | CC=[NH2+].O/N=C(/O)[S-] | 33 ± 1 | 23 ± 1
C#CC(=S)CCC(Br)NC | C#CC(=S)CC/C=[NH+]/C.[Br-] | 19 ± 1 | 9 ± 1
C[C@@](N)(Br)[C@H](Br)N(F)CO | CC(=[NH2+])C(Br)N(F)CO.[Br-] | 20 ± 1 | 7 ± 1